Calculated reaction energies (electronic energies, gas phase; relative to separate molecules; products apart, ions in contact; closed-shell steps only; from a machine-learned potential)

reaction, reaction energy (kcal/mol)
C[C@@H]1C[C@]2(O)CCN1C2 >> CC1CC(=O)CCN1C  -7.4 ± 0.6
C[C@@H]1C[C@]2(O)CCN1C2 >> CC(C)N1CCC(=O)C1  -5.0 ± 0.6
C[C@@H]1C[C@]2(O)CCN1C2 >> CCN1CC(=O)CC1C  -6.1 ± 0.6
C=C1C(=O)C1O.CC(=N)C(N)S >> CC(=N)[C@@H](N)SCC1=C(O)[C@H]1O  -23.9 ± 0.8
C=C=C1C(=O)C1=S >> C=C=C=C1SC1=O  -19.8 ± 0.5
C=C1CCC(Br)(CF)N1 >> C=C1CCC(CF)=[NH+]1.[Br-]  +8.8 ± 0.7
C=C1CCC(Br)(CF)N1 >> CC1=NC(Br)(CF)CC1  -5.1 ± 0.6
C=C1CCC(Br)(CF)N1 >> CC1(Br)CC/C(=C/F)N1  -0.1 ± 0.6
O=COC(=O)C1=CC1 >> O=C=C1CC1OC=O  -3.4 ± 0.3
O=COC(=O)C1=CC1 >> O=C=O.O=CC1=CC1  -7.5 ± 0.3
O=COC(=O)C1=CC1 >> O=COC(O)=C1C=C1  +25.3 ± 0.3
ClC1=CCCC1Cl >> Cl.ClC1=CCC=C1  +15.0 ± 0.5
ClC1=CCCC1Cl >> ClC1(Cl)[C@@H]2CC[C@@H]21  +34.8 ± 0.5
ClC1=CCCC1Cl >> ClC1=CCC(Cl)C1  0.0 ± 0.5
CN1C=CNC(=S)C1N >> CN1C=CN=C(S)C1N  +10.2 ± 0.6
CN1C=CNC(=S)C1N >> C/N=C/CNC(=S)C=N  +11.1 ± 0.7
CN1C=CNC(=S)C1N >> CN1CC=[NH+]C([S-])=C1N  +23.5 ± 0.7
CC[C@@H]1CC[C@@]1(N)Cl >> CCC1CCC1=N.Cl  +18.4 ± 0.6
CC[C@@H]1CC[C@@]1(N)Cl >> CCCCCC(=N)Cl  -6.2 ± 0.6
CC[C@@H]1CC[C@@]1(N)Cl >> CCC(CC)C(=N)Cl  -8.3 ± 0.6